Calculated reaction path (gas phase, no zero-point energy; ±3 kJ/mol)

COc1ccc(C)n1C → COC1=NC(C)(C)C=C1 ([1,5] shift of a group)

Reactant (Å):
C -0.75 -2.11 -2.21
O -0.48 -0.77 -1.83
C -0.18 -0.65 -0.51
C -0.03 -1.57 0.50
C 0.29 -0.81 1.66
C 0.32 0.52 1.32
C 0.59 1.73 2.13
N 0.02 0.61 -0.03
C -0.01 1.82 -0.81
H -0.99 -2.08 -3.27
H 0.12 -2.74 -2.04
H -1.60 -2.50 -1.65
H -0.14 -2.63 0.42
H 0.48 -1.20 2.65
H 0.79 1.44 3.16
H -0.26 2.41 2.15
H 1.45 2.30 1.77
H -0.62 2.57 -0.30
H -0.46 1.60 -1.77
H 0.99 2.22 -0.97

Transition state (Å), 252 kJ/mol above it:
C -0.96 -2.08 -2.28
O -0.96 -0.71 -1.93
C -0.58 -0.47 -0.65
C -0.13 -1.35 0.33
C 0.24 -0.57 1.43
C -0.00 0.76 1.08
C -0.19 1.92 2.00
N -0.57 0.81 -0.24
C 1.25 1.39 -0.31
H -1.30 -2.13 -3.31
H 0.04 -2.51 -2.20
H -1.65 -2.64 -1.65
H -0.06 -2.42 0.26
H 0.63 -0.91 2.38
H 0.60 1.95 2.74
H -1.14 1.84 2.53
H -0.20 2.86 1.45
H 1.72 2.05 0.41
H 1.02 1.92 -1.22
H 1.79 0.46 -0.46

Product (Å), at 11 kJ/mol:
C -1.41 -2.31 -2.00
O -1.28 -0.90 -1.88
C -0.60 -0.45 -0.82
C -0.04 -1.29 0.26
C 0.55 -0.44 1.10
C 0.38 0.96 0.57
C -0.41 1.84 1.54
N -0.38 0.81 -0.67
C 1.73 1.59 0.25
H -1.96 -2.48 -2.92
H -0.43 -2.79 -2.07
H -1.96 -2.73 -1.16
H -0.10 -2.37 0.33
H 1.07 -0.69 2.02
H 0.14 1.96 2.47
H -1.38 1.39 1.76
H -0.57 2.81 1.09
H 2.33 1.71 1.15
H 1.57 2.57 -0.20
H 2.28 0.97 -0.46

Changing bonds at start, saddle and product (Å; atoms numbered as listed): N8-C9 1.44, 1.90, 2.43; C6-C9 2.52, 1.97, 1.53